Ring opening, calculated (gas phase, no zero-point energy; machine-learned potential)

barrier, reaction energy in kcal/mol
- SCSC1=CCN1 → C=CC(=N)SCS: 27.1 ± 0.5, -23.1 ± 0.5
- N[SiH2]COC1(F)C=CC1 → C=C/C=C(/F)OC[SiH2]N: 38.6 ± 0.7, -7.2 ± 0.6
- C#CP(N)C1(C)CC=C1NS → C#CP(N)/C(C)=C(\C=C)NS: 40.3 ± 0.8, -1.2 ± 0.8
- ON1CN(O)P1 → O[N-]C[N+](O)=P: 32.6 ± 2.0, 30.6 ± 2.0
- CNC1=CC(C)(C)C1 → C=C(C=C(C)C)NC: 39.0 ± 0.6, -7.1 ± 0.6
- CC1=C(Cl)CN1C(O)Cl → C=C(Cl)/C(C)=N\C(O)Cl: 39.9 ± 0.7, -12.6 ± 0.6